Computed activation energies (gas phase, electronic energies; relative to separate molecules; closed-shell steps only)

Start: CNC.N=C=NCOC(F)(F)F
1. CN(C)N[C]NCOC(F)(F)F; barrier 49.8 ± 0.8 kcal/mol  (addition)
2. CNC(=N)N(C)COC(F)(F)F; barrier 62.3 ± 0.8 kcal/mol
3. CNC.F.N#CN1COC1(F)F; barrier 71.4 ± 0.9 kcal/mol  (loss of hydrogen fluoride)

---

Start: Cl.N=C=NCCl
1. N/C(Cl)=N/CCl; barrier 15.7 ± 0.4 kcal/mol  (addition)
2. N=C(Cl)NCCl; barrier 19.1 ± 0.4 kcal/mol  (addition)

---

Start: C[C@@H]1C[C@H](CSN)/C1=N\C=S
1. CC1CC=C1/N=C\SCSN; barrier 60.2 ± 0.8 kcal/mol  ([1,5] shift of a group)

---

Start: N=C=NCC1CC1.c1c[nH]cn1
1. N=C(NCC1CC1)C1C=NC=N1; barrier 35.5 ± 0.8 kcal/mol  (addition)
2. N=C(/N=C/C1CC1)C1CN=CN1; barrier 39.0 ± 0.8 kcal/mol  (addition)
3. N=C(/N=C/C1CC1)C1NC=CN1; barrier 52.1 ± 0.8 kcal/mol  (addition)
4. C(=NCC1CC1)=NC1CN=CN1; barrier 52.2 ± 0.8 kcal/mol  (addition)